Addition, calculated (electronic energies, gas phase; relative to separate molecules; closed-shell steps only; machine-learned potential, ±0.7 kcal/mol)

reaction energy, barrier in kcal/mol
Cl.N#CC1=CC(=O)NC1=O → N=C(Cl)C1=CC(=O)NC1=O: -7.0, 41.5
COC(=O)CN=C=N.F → COC(=O)C/N=C(/N)F: -17.7, 26.3
C#[N+][O-].N=C=NCC(=O)O → [NH+]#CN(/C=N\[O-])CC(=O)O: 17.6, 26.4
C=CO.CCC1=CC(=O)NC1=O → CCC1=CC(=O)N(CCO)C1=O: -20.2, 62.9
C=CC(C)N1OS1.NC1CSCO1 → C[C@H](N[C@@H]1CSCO1)[C@H](C)N1OS1: -20.1, 55.1
B/C(O)=C\C.BrCC1C=CS1 → B/C(=C\C)O[C@@H]1C[C@@H](CBr)S1: -20.6, 49.4